Calculated reactions (electronic energies, gas phase; closed-shell steps only; from a machine-learned potential)

From O=C(F)C1=NNCC1
- O=C(F)C1=CC[NH2+][N-]1: barrier 260 ± 2 kJ/mol  (hydrogen shift)
- [O-]/C(F)=C1\CCN=[NH+]1: barrier 268 ± 2 kJ/mol  ([1,2] hydrogen shift)
- [O-]/C(F)=C1/CCN=[NH+]1: barrier 272 ± 2 kJ/mol  ([1,2] hydrogen shift)
- C=[NH+][N-]C(=C)C(=O)F: barrier 289 ± 2 kJ/mol  (ring opening)
- O=C(F)N1[C]CCN1: barrier 306 ± 2 kJ/mol  ([1,2] shift of a group)
- C/C=C(\N=N)C(=O)F: barrier 336 ± 3 kJ/mol
- C=CC(N=N)C(=O)F: barrier 347 ± 2 kJ/mol
- O/C(F)=C1/CCN=N1: barrier 415 ± 2 kJ/mol  ([1,5] hydrogen shift)
- [O-]/C(F)=C1\CC=[NH+]N1: barrier 420 ± 2 kJ/mol  (hydrogen shift)
- O=C(F)C1CCN=N1: barrier 477 ± 9 kJ/mol  ([1,3] hydrogen shift)